Isomers, calculated energies in kcal/mol (gas phase, electronic energies; best shapes found; machine-learned potential)

C=CC1(N)SC=CC(=O)S1 < C=CC(=N)SC(=O)/C=C\S < C=CC(=N)SC(=O)CC=S < C=C=C(N)SC(=O)CC=S < N/C1=C\COC(=S)/C=C\S1
0.0, 8.9 ± 0.7, 13.5 ± 0.7, 30.9 ± 0.7, 31.6 ± 0.7

[O-]c1ccc[nH+]n1 < O=C1C=CCN=N1 < O=C1C2CC=NN12 < OC1=C=CCN=N1
0.0, 16.7 ± 0.5, 34.5 ± 0.5, 77.5 ± 0.5

C=CC(O)(Cc1ccccc1)OC < C=C[C@@]1(OC)C[C@H]2C=CC=C[C@@H]2O1 < CO[C@@]1(O)CC[C@H]2C=CC=C=C2C1
0.0, 33.9 ± 0.5, 56.7 ± 0.6

COC1CCOC1 < CO/C=C/CCO < CO/C=C\CCO < C=CC(O)COC < COC/C=C/CO < COCC1CCO1
0.0, 4.7 ± 0.3, 6.6 ± 0.3, 7.1 ± 0.3, 10.5 ± 0.3, 18.0 ± 0.3